CO with 6 partners: lowest calculated barriers found (gas phase, no zero-point energy; relative to the pair in contact; products in contact; closed-shell steps only; machine-learned potential, ±0.5 kcal/mol)

| partner | products | barrier (kcal/mol) | reaction energy (kcal/mol) |
|---|---|---|---|
| cyanomethanide | CC#N.C[O-] | 5 | 4 |
| methaniminium | COC[NH3+] | 20 | -9 |
| nitronium | C=[OH+].O=[NH+][O-] | 23 | 0 |
| azide ion | CO[NH-].N#N | 72 | 36 |
| nitrite | [O-]N(O)CO | 75 | 26 |
| chloride | CCl.[OH-] | 90 | 53 |